Calculated reaction path (electronic energies, gas phase; ±6 kJ/mol)

CN1SNCC1(Br)C=O → Br.C/N=C(\C=O)CN=S (loss of hydrogen bromide)

Start (Å)
C -1.467 1.010 1.113
N -0.718 -0.128 0.609
S 0.000 -1.181 1.835
N 1.456 -1.379 0.995
C 1.090 -1.214 -0.410
C 0.164 0.000 -0.444
Br 1.449 1.679 -0.237
C -0.457 0.338 -1.776
O -0.201 -0.293 -2.769
H -0.795 1.752 1.549
H -2.170 0.661 1.865
H -2.034 1.465 0.303
H 2.083 -0.621 1.250
H 1.967 -1.078 -1.032
H 0.525 -2.085 -0.744
H -1.153 1.190 -1.785

Saddle point (Å), 141 kJ/mol above the start
C -1.892 1.012 0.738
N -0.791 0.074 0.691
S 0.741 -1.488 2.285
N 1.591 -1.075 1.034
C 0.981 -1.284 -0.250
C -0.168 -0.260 -0.353
Br 2.717 1.612 0.554
C -0.437 0.225 -1.748
O 0.020 -0.345 -2.707
H -1.530 1.918 1.220
H -2.666 0.588 1.371
H -2.324 1.262 -0.230
H 2.311 0.140 0.959
H 1.698 -1.096 -1.045
H 0.556 -2.285 -0.345
H -1.066 1.118 -1.855

Product (Å), 136 kJ/mol from the start
C -1.799 1.257 0.573
N -0.815 0.198 0.674
S 1.151 -2.210 2.332
N 1.426 -1.181 1.190
C 0.808 -1.387 -0.108
C -0.219 -0.293 -0.334
Br 2.629 1.825 0.621
C -0.427 0.068 -1.775
O 0.129 -0.540 -2.661
H -1.376 2.139 1.051
H -2.666 0.958 1.158
H -2.128 1.520 -0.431
H 2.202 0.524 1.095
H 1.588 -1.293 -0.864
H 0.340 -2.371 -0.196
H -1.102 0.901 -2.004

Bond lengths, start to saddle to product (Å; atoms in order): N2-S3 1.77, 2.71, 3.52; N4-H13 1.02, 1.41, 1.88; C6-Br7 2.12, 3.56, 3.68; Br7-H13 2.81, 1.58, 1.45


C/C(CO)=N/N=O → CC1(CO)N=NO1 (ring closure (ring of 4))

Start (Å)
C 0.662 0.113 -1.528
C 0.444 0.035 -0.053
C -0.975 0.020 0.468
O -1.898 -0.506 -0.460
N 1.461 0.030 0.720
N 1.214 -0.154 2.085
O 1.459 0.817 2.748
H 1.721 0.222 -1.737
H 0.110 0.955 -1.944
H 0.279 -0.782 -2.014
H -1.281 1.050 0.655
H -1.004 -0.508 1.425
H -1.806 -1.460 -0.476

Saddle point (Å), 112 kJ/mol above the start
C 0.702 0.460 -1.334
C 0.438 -0.025 0.040
C -0.987 0.053 0.539
O -1.814 -0.621 -0.396
N 1.300 -0.939 0.580
N 1.449 -0.573 1.796
O 1.094 0.663 1.891
H 1.733 0.788 -1.424
H 0.009 1.244 -1.619
H 0.556 -0.383 -2.013
H -1.309 1.091 0.550
H -1.075 -0.360 1.540
H -1.710 -1.565 -0.260

Product (Å), -24 kJ/mol from the start
C 0.753 0.653 -1.111
C 0.382 0.068 0.216
C -1.105 -0.081 0.476
O -1.700 -0.929 -0.480
N 1.119 -1.135 0.607
N 1.635 -0.517 1.571
O 1.030 0.741 1.346
H 1.833 0.675 -1.226
H 0.362 1.668 -1.171
H 0.307 0.059 -1.904
H -1.576 0.895 0.377
H -1.248 -0.437 1.497
H -1.404 -1.827 -0.308

Bond lengths, start to saddle to product (Å; atoms in order): C2-O7 3.08, 2.08, 1.47